Retro-[2+2] cycloaddition, calculated barrier (gas phase, electronic energies; closed-shell steps only; from a machine-learned potential)

(barrier; kcal/mol)
C=N[C@@H]1C[C@@](F)(OC)C1=C>>C=C(F)OC.C=C=CN=C  69.7 ± 0.8
CO[C@@]1([C@@H](C)F)C[C@@H](C)O1>>C=C(OC)C(C)F.CC=O  53.4 ± 0.7
CC1=CC(Cl)(C(C)C)C1>>C#CC.C=C(Cl)C(C)C  75.2 ± 2.1
CO[C@@]1([C@@H](C)F)C[C@@H](C)O1>>C=CC.COC(=O)C(C)F  52.4 ± 0.7
C[C@@H]1CN([C@](C)(Br)C(=O)O)O1>>C=NC(C)(Br)C(=O)O.CC=O  42.8 ± 2.1
C=CC(=C)C1(C)CCO1>>C=CC(=C)C(=C)C.C=O  51.2 ± 2.0
C[C@@H]1C[C@H]([C@@H](N)C(=O)F)O1>>C=CC.NC(C=O)C(=O)F  64.2 ± 0.7
C[C@@H]1C[C@@](F)(Cl)O1>>C=CC.O=C(F)Cl  50.0 ± 0.5
O=C1S[C@@H]2OC=N[C@H]12>>O=C=S.c1cocn1  39.1 ± 0.6
N[C@@H]1O[C@@H]2C(=O)CN12>>NC=O.O=C1C=NC1  33.5 ± 0.6
C[C@@H]1C[C@H]([C@@H](N)C(=O)F)O1>>C=CC(N)C(=O)F.CC=O  62.6 ± 0.7
C[C@@H]1N=C[C@]12CCO2>>C=C.CC1N=CC1=O  63.4 ± 0.6